Calculated start, saddle point and product (gas phase, no zero-point energy; ±0.04 eV)

NCc1cc(-c2cccs2)on1 → NCN=C=CC(=O)c1cccs1

20
reactant, positions in Å
C 0.489 0.854 0.308
C -0.297 -0.106 -0.249
O -1.535 -0.044 0.275
N -1.575 0.990 1.215
C -0.375 1.511 1.225
C -0.058 -1.127 -1.243
C -0.932 -2.080 -1.697
C -0.351 -2.926 -2.676
C 0.949 -2.599 -2.944
S 1.475 -1.264 -2.012
C -0.044 2.618 2.182
N 0.776 2.203 3.318
H 1.523 1.062 0.099
H -1.946 -2.161 -1.337
H -0.870 -3.739 -3.159
H 1.625 -3.069 -3.637
H 0.484 3.408 1.651
H -0.973 3.038 2.559
H 0.294 1.480 3.836
H 1.643 1.796 2.995

20
transition state, 2.15 eV above the reactant
C 0.142 0.769 0.304
C -0.743 -0.201 -0.263
O -1.936 -0.260 0.059
N -1.683 1.764 1.638
C -0.573 1.562 1.175
C -0.219 -1.157 -1.263
C -0.881 -2.263 -1.730
C -0.131 -2.987 -2.689
C 1.086 -2.414 -2.941
S 1.325 -1.001 -2.010
C 0.207 2.693 2.242
N 0.884 2.034 3.245
H 1.190 0.886 0.089
H -1.867 -2.521 -1.378
H -0.474 -3.888 -3.174
H 1.846 -2.743 -3.629
H 0.840 3.119 1.470
H -0.517 3.409 2.602
H 0.311 1.746 4.022
H 1.496 1.296 2.937

20
product, -0.08 eV relative to the reactant
C 0.397 0.955 -0.229
C -0.495 -0.196 -0.402
O -1.546 -0.312 0.211
N -0.424 2.833 1.253
C 0.001 1.939 0.571
C -0.073 -1.247 -1.351
C -0.757 -2.412 -1.595
C -0.110 -3.238 -2.543
C 1.054 -2.686 -3.007
S 1.365 -1.167 -2.294
C -0.299 2.926 2.728
N 0.286 1.815 3.407
H 1.357 1.022 -0.718
H -1.685 -2.638 -1.095
H -0.483 -4.197 -2.870
H 1.741 -3.094 -3.728
H 0.276 3.827 2.920
H -1.311 3.086 3.088
H -0.235 0.965 3.239
H 1.242 1.661 3.124

Changing bonds at start, saddle and product (Å; atoms numbered as listed): O3-N4 1.40, 2.58, 3.50; C5-C11 1.50, 1.74, 2.39; N4-C11 2.43, 2.19, 1.48